Computed reactions, easiest found (gas phase, no zero-point energy; products apart; closed-shell steps only; machine-learned potential)

reaction, barrier, reaction energy (kcal/mol)
NC(N)(O)CC1CCC1 >> N.NC(=O)CC1CCC1  40 ± 1  -4 ± 1
NC(N)(O)CC1CCC1 >> N=C(N)CC1CCC1.O  42 ± 1  +8 ± 1
NC(N)(O)CC1CCC1 >> CC1CCC1.NC(N)=O  74 ± 1  -8 ± 1
NC(N)(O)CC1CCC1 >> CC1CCC1.N=C(N)O  101 ± 1  +7 ± 1
CC1(N)OCCS1 >> C=C(N)OCCS  42 ± 1  +17 ± 1
CC1(N)OCCS1 >> CC(=N)OCCS  43 ± 1  +5 ± 1
CC1(N)OCCS1 >> CC(=N)SCCO  57 ± 1  +7 ± 1
CC1(N)OCCS1 >> C=C(N)SCCO  61 ± 1  +16 ± 1
CC1(N)OCCS1 >> NC1CSCCO1  85 ± 1  +2 ± 1
CC1(N)OCCS1 >> C=C.CSC(N)=O  85 ± 1  +9 ± 1
N/N=C1/CCOC1 >> C=C(CCO)N=N  68 ± 1  +12 ± 1
N/N=C1/CCOC1 >> C=C(CC=O)NN  69 ± 2  +5 ± 1